Isomers, calculated energies in kcal/mol (gas phase, electronic energies; best shapes found; ±0.6 kcal/mol)

| isomer | energy |
|---|---|
| B/C(C)=N\NC | 0.0 |
| BC(=C)NNC | 6.1 |
| [BH3-]CC#[N+]NC | 33.7 |

| isomer | energy |
|---|---|
| CC(F)C(=O)NCCCO | 0.0 |
| C[C@H](F)[C@]1(O)NCCCO1 | 9.6 |
| CC(F)/C(O)=N/CCCO | 15.8 |